Reactions found by calculation (electronic energies, gas phase; reactants and products apart; closed-shell steps only)

C/C(=N\O)[CH:2]=[O:3].C[NH:1]SN=C=O>>C/C(=N\O)[CH:2]([N:1](C)SN=C=O)[OH:3]
broken N1-H4; formed N1-C2, H4-O3
ΔE -51 ± 4 kJ/mol, activation energy 164 ± 4 kJ/mol

C/C(C=O)=N\[OH:3].CNSN=[C:1]=[O:2]>>CNS/N=[C:1](/[OH:2])[O:3]/N=C(\C)C=O
broken O3-H4; formed C1-O3, O2-H4
ΔE -4 ± 4 kJ/mol, activation energy 185 ± 4 kJ/mol

C/C(C=O)=N\[OH:3].CNSN=[C:1]=[O:2]>>CNS/N=[C:1](\[OH:2])[O:3]/N=C(\C)C=O
broken O3-H4; formed C1-O3, O2-H4
ΔE -8 ± 4 kJ/mol, activation energy 197 ± 4 kJ/mol

CNSN=[C:1]=[O:2].O=C/C([CH3:3])=[N:4]/O>>CNS/N=[C:1](/[OH:2])[N:4](O)C(C=O)=[CH2:3]
broken C3-H5; formed C1-N4, O2-H5
ΔE 56 ± 4 kJ/mol, activation energy 256 ± 4 kJ/mol


Br[C:1]1=C=CC2=C(C2)[O:2]1>>Br[C:1]#C/C=C1/CC1=[O:2]
broken C1-O2
ΔE -158 ± 3 kJ/mol, activation energy 13 ± 3 kJ/mol

Br[C:1]1=C=CC2=C(C2)[O:2]1>>Br[C:1]#C/C=C1\CC1=[O:2]
broken C1-O2
ΔE -162 ± 3 kJ/mol, activation energy 90 ± 2 kJ/mol

BrC1=C=C[C:1]2=C(O1)[CH2:2]2>>BrC1=C=C[CH:1]2C(=[CH:2]2)O1
broken C2-H3; formed C1-H3
ΔE -15 ± 2 kJ/mol, activation energy 192 ± 3 kJ/mol

C1=CC2=[C:3](C2)O[C:2]=1[Br:1]>>C1#[C:2]O[C:3]2([Br:1])CC2=C1
broken Br1-C2; formed Br1-C3
ΔE 70 ± 2 kJ/mol, activation energy 223 ± 3 kJ/mol


CC/C(=[N:1]\C)[CH2:2]Cl>>CC/C([NH:1]C)=[CH:2]\Cl
broken C2-H3; formed N1-H3
ΔE 8 ± 2 kJ/mol, activation energy 251 ± 2 kJ/mol


CC(S)[N:2]=[CH2:1].OC1=[CH:3]C[CH:4]=C1>>C[C@H](S)[N:2]1[CH2:1][C@@H:3]2C[C@H:4]1C=C2O
formed C1-C3, N2-C4
ΔE -83 ± 3 kJ/mol, activation energy 79 ± 3 kJ/mol

C[CH:2](S)N=[CH2:1].O[C:3]1=[CH:4]CC=C1>>C/[C:2](S)=N/[CH2:1][C:3]1(O)C=CC[CH2:4]1
broken C2-H5; formed C1-C3, H5-C4
ΔE -127 ± 3 kJ/mol, activation energy 135 ± 3 kJ/mol

CC(S)N=[CH2:1].OC1=[CH:2]C[CH:3]=C1>>C[C@H](S)/N=[CH:1]\[C@H:2]1C[CH2:3]C=C1O
broken C1-H4; formed C1-C2, H4-C3
ΔE -101 ± 3 kJ/mol, activation energy 175 ± 3 kJ/mol

CC(S)[N:2]=[CH2:1].OC1=C[CH2:3]C=[CH:4]1>>C[C@H](S)[N:2]([CH3:1])[C@H:4]1C=[CH:3]C=C1O
broken C3-H5; formed C1-H5, N2-C4
ΔE -54 ± 3 kJ/mol, activation energy 180 ± 3 kJ/mol

C=NC(S)[CH3:1].OC1=[CH:2]C[CH:3]=C1>>C=N[C@@H](S)[CH2:1][C@@H:3]1C=C(O)[CH2:2]C1
broken C1-H4; formed C1-C3, H4-C2
ΔE -77 ± 3 kJ/mol, activation energy 244 ± 3 kJ/mol

C=NC(S)[CH3:1].OC1=[CH:2]C[CH:3]=C1>>C=N[C@@H](S)[CH2:1][C@@H:2]1C[CH2:3]C=C1O
broken C1-H4; formed C1-C2, H4-C3
ΔE -89 ± 3 kJ/mol, activation energy 257 ± 3 kJ/mol


C/C(=[N:1]\C)[O:2][C:3](F)(F)F>>CC([N:1](C)[C:3](F)(F)F)=[O:2]
broken O2-C3; formed N1-C3
ΔE -62 ± 3 kJ/mol, activation energy 257 ± 3 kJ/mol

C/[C:1](=N\[CH3:2])OC(F)(F)F>>C[CH:1](N=[CH2:2])OC(F)(F)F
broken C2-H3; formed C1-H3
ΔE 17 ± 3 kJ/mol, activation energy 352 ± 3 kJ/mol


C/[N:2]=[C:1](\Cl)COC([CH3:3])=[O:4]>>C[NH:2][C:1]1(Cl)COC(=[CH2:3])[O:4]1
broken C3-H5; formed C1-O4, N2-H5
ΔE 88 ± 3 kJ/mol, activation energy 219 ± 3 kJ/mol

C/N=[C:1](/COC(=O)[CH3:2])[Cl:3]>>C/N=[C:1]1/COC(=O)[CH2:2]1.[ClH:3]
broken C1-Cl3, C2-H4; formed C1-C2, Cl3-H4
ΔE 33 ± 3 kJ/mol, activation energy 293 ± 3 kJ/mol

C/N=C(\Cl)COC([CH3:1])=[O:2]>>C/N=C(\Cl)COC(=[CH2:1])[OH:2]
broken C1-H3; formed O2-H3
ΔE 116 ± 3 kJ/mol, activation energy 320 ± 3 kJ/mol

C/N=[C:2](\Cl)[CH2:1][O:3][C:4](C)=O>>C/N=[C:2](\Cl)[C:4](C)=O.[CH2:1]=[O:3]
broken C1-C2, O3-C4; formed C2-C4
ΔE 138 ± 3 kJ/mol, activation energy 367 ± 3 kJ/mol


C=C(O)[C@@:1]1(C)N[C@@H:2]1C>>C=C(O)[C-:1](C)/[NH+]=[CH:2]\C
broken C1-C2
ΔE 79 ± 2 kJ/mol, activation energy 199 ± 3 kJ/mol

C[C@H]1N[C@]1(C)C(=[CH2:1])[OH:2]>>C[C@H]1N[C@]1(C)C([CH3:1])=[O:2]
broken O2-H3; formed C1-H3
ΔE -49 ± 2 kJ/mol, activation energy 251 ± 2 kJ/mol

C=C(O)[C@@:1]1(C)[NH:2][C@@H:3]1C>>C=C(O)[CH:1](C)[C:3](C)=[NH:2]
broken C1-N2, C3-H4; formed C1-H4
ΔE -55 ± 2 kJ/mol, activation energy 260 ± 9 kJ/mol

C[C@@H]1[C@@](C)([C:2](O)=[CH2:1])[NH:3]1>>C[C@@H]1[C@@]2(C)[C@@:2](O)([CH3:1])[N:3]12
broken N3-H4; formed C1-H4, C2-N3
ΔE 61 ± 2 kJ/mol, activation energy 271 ± 2 kJ/mol

C=C(O)[C@:1]1([CH3:2])[C@@H](C)[NH:3]1>>C=C(O)[C:1](C(C)[NH2:3])=[CH2:2]
broken C1-N3, C2-H4; formed N3-H4
ΔE -36 ± 2 kJ/mol, activation energy 288 ± 2 kJ/mol

C=[C:1]([OH:2])[C@@:3]1(C)N[C@@H]1C>>C=[C:1]=[O:2].C[C@H]1N[C@H:3]1C
broken C1-C3, O2-H4; formed C3-H4
ΔE 91 ± 2 kJ/mol, activation energy 361 ± 2 kJ/mol


C#CC/C(NC(=O)[CH3:2])=[N:1]\C>>C#CC/C(=[NH+]/C([O-])=[CH2:2])[NH:1]C
broken C2-H3; formed N1-H3
ΔE 133 ± 3 kJ/mol, activation energy 151 ± 3 kJ/mol

C/N=[C:2](\[CH2:1]C#[CH:3])[NH:4]C(C)=O>>C(=[CH2:1])=[CH2:3].CN=[C:2]=[N:4]C(C)=O
broken C1-C2, N4-H5; formed C3-H5
ΔE 103 ± 3 kJ/mol, activation energy 262 ± 3 kJ/mol

C#CC/C(=N\C)[NH:1][C:2](=O)[CH3:3]>>C#CC/C(=N\C)[N:1]=[C:2]=O.[CH4:3]
broken N1-H4, C2-C3; formed C3-H4
ΔE 70 ± 3 kJ/mol, activation energy 368 ± 3 kJ/mol

C/N=C(\C[C:1]#[CH:2])[NH:3]C(C)=[O:4]>>C/N=C1\C[CH:1]=[CH:2][O:4]C(C)=[N:3]1
broken N3-H5; formed C1-H5, C2-O4
ΔE -25 ± 3 kJ/mol, activation energy 387 ± 3 kJ/mol


CS/C([CH2:1][O:3]c1cccc[cH:4]1)=[N:2]\C>>CSC(=[CH2:1])[N:2](C)[CH:4]1C=CC=CC1=[O:3]
broken C1-O3; formed N2-C4
ΔE 85 ± 4 kJ/mol, activation energy 221 ± 4 kJ/mol


CCC1=C(C)C[PH:2]#[C:1]1>>CCC1=C(C)C[P:2]=[CH:1]1
broken P2-H3; formed C1-H3
ΔE -249 ± 3 kJ/mol, activation energy 56 ± 2 kJ/mol

CCC1=[C:2](C)[CH2:1][PH]#C1>>CCC1=C=[PH]=[CH:1][CH:2]1C
broken C1-H3; formed C2-H3
ΔE 81 ± 3 kJ/mol, activation energy 157 ± 2 kJ/mol

CCC1=C(C)[CH2:2][PH]#[C:1]1>>CCC1=C(C)[C@@H:2]2P[C@H:1]12
broken C2-H3; formed C1-C2, C1-H3
ΔE -79 ± 2 kJ/mol, activation energy 164 ± 2 kJ/mol


FC(F)C/C(C=[O:2])=N/[CH3:1]>>FC(F)C/C(=C/[OH:2])N=[CH2:1]
broken C1-H3; formed O2-H3
ΔE -2 ± 3 kJ/mol, activation energy 142 ± 3 kJ/mol

O=C/C(CC(F)F)=[N:1]\[CH3:2]>>[O-]/C=C(/CC(F)F)[NH+:1]=[CH2:2]
broken C2-H3; formed N1-H3
ΔE 31 ± 3 kJ/mol, activation energy 255 ± 3 kJ/mol

C/[N:2]=C(\C=O)[CH2:1]C(F)F>>C[NH:2]/C(C=O)=[CH:1]\C(F)F
broken C1-H3; formed N2-H3
ΔE -1 ± 3 kJ/mol, activation energy 256 ± 3 kJ/mol

FC(F)C/[C:1](=N/[CH3:2])[CH:3]=[O:4]>>FC(F)C[C:1]1(N=[CH2:2])[CH2:3][O:4]1
broken C2-H5; formed C1-O4, C3-H5
ΔE 60 ± 3 kJ/mol, activation energy 264 ± 3 kJ/mol

C/N=C(\C=O)[CH2:1][CH:2](F)[F:3]>>C/N=C(C=O)/[CH:1]=[CH:2]\F.[FH:3]
broken C1-H4, C2-F3; formed F3-H4
ΔE 86 ± 3 kJ/mol, activation energy 284 ± 3 kJ/mol


C=[C:1]1C(C)=C(S)[CH:2]1CF>>C=[C:1]=C(C)/C(S)=[CH:2]\CF
broken C1-C2
ΔE 54 ± 3 kJ/mol, activation energy 176 ± 3 kJ/mol

CC1=C([SH:2])C(CF)C1=[CH2:1]>>CC1=C([CH3:1])C(CF)C1=[S:2]
broken S2-H3; formed C1-H3
ΔE -34 ± 3 kJ/mol, activation energy 232 ± 3 kJ/mol

C=C1C(C)=[C:1]([SH:2])[CH:3]1CF>>C=C(C(C)=[C:1]=[S:2])[CH2:3]CF
broken C1-C3, S2-H4; formed C3-H4
ΔE -12 ± 3 kJ/mol, activation energy 280 ± 3 kJ/mol

CC1=C(S)[CH:2](CF)C1=[CH2:1]>>CC1=C([CH3:1])[C:2](CF)=C1S
broken C2-H3; formed C1-H3
ΔE 138 ± 3 kJ/mol, activation energy 363 ± 3 kJ/mol